Computed reactions and barriers (gas phase, no zero-point energy; relative to separate molecules; products apart, ions in contact; closed-shell steps only; machine-learned potential)

SC[CH:1]=[CH2:2].[ClH:3]>>SC[CH:1]([CH3:2])[Cl:3]
broken Cl3–H4; formed C1–Cl3, C2–H4
ΔE = -90 ± 1 kJ/mol   barrier 145 ± 1 kJ/mol

SC[CH:1]=[CH2:2].[ClH:3]>>SC[CH2:1][CH2:2][Cl:3]
broken Cl3–H4; formed C1–H4, C2–Cl3
ΔE = -81 ± 1 kJ/mol   barrier 176 ± 1 kJ/mol

SCC[C:1]#[CH:2].[ClH:3]>>SCC[C:1](=[CH2:2])[Cl:3]
broken Cl3–H4; formed C1–Cl3, C2–H4
ΔE = -132 ± 2 kJ/mol   barrier 164 ± 2 kJ/mol

SCC[C:1]#[CH:2].[ClH:3]>>SCC/[CH:1]=[CH:2]/[Cl:3]
broken Cl3–H4; formed C1–H4, C2–Cl3
ΔE = -119 ± 2 kJ/mol   barrier 199 ± 2 kJ/mol

CC(C)(C)[CH2:1][SH:2].[ClH:3]>>CC(C)(C)[CH:1]=[S:2].[ClH:3].[H:4][H:6]
broken C1–H4, S2–H5, Cl3–H6; formed H4–H6, H5–Cl3
ΔE = 144 ± 2 kJ/mol   barrier 265 ± 3 kJ/mol

SCOc1ccc[cH:1][cH:2]1.[ClH:3]>>SCOC1=CC=C[CH:1]([Cl:3])[CH2:2]1
broken Cl3–H4; formed C1–Cl3, C2–H4
ΔE = 55 ± 3 kJ/mol   barrier 186 ± 3 kJ/mol

SCOc1ccc[cH:1][cH:2]1.[ClH:3]>>SCOC1=CC=C[CH2:1][CH:2]1[Cl:3]
broken Cl3–H4; formed C1–H4, C2–Cl3
ΔE = 57 ± 3 kJ/mol   barrier 218 ± 3 kJ/mol

SCO[c:1]1cc[cH:2]cc1.[ClH:3]>>SCO[C@H:1]1C=C[C@H:2]([Cl:3])C=C1
broken Cl3–H4; formed C1–H4, C2–Cl3
ΔE = 83 ± 3 kJ/mol   barrier 220 ± 4 kJ/mol

SCOc1cc[cH:2][cH:1]c1.[ClH:3]>>SCOC1=C[CH2:1][CH:2]([Cl:3])C=C1
broken Cl3–H4; formed C1–H4, C2–Cl3
ΔE = 61 ± 3 kJ/mol   barrier 224 ± 3 kJ/mol

SCO[c:1]1cccc[cH:2]1.[ClH:3]>>SCO[C@H:1]1C=CC=C[C@@H:2]1[Cl:3]
broken Cl3–H4; formed C1–H4, C2–Cl3
ΔE = 81 ± 3 kJ/mol   barrier 233 ± 3 kJ/mol

C[S:2][CH2:1]S.[ClH:3]>>C[SH:2].S[CH2:1][Cl:3]
broken C1–S2, Cl3–H4; formed C1–Cl3, S2–H4
ΔE = 31 ± 2 kJ/mol   barrier 202 ± 1 kJ/mol

[ClH:2].[O-][N+](CS)=[O:1]>>O=[N+](CS)[OH:1].[Cl-:2]
broken Cl2–H3; formed O1–H3
ΔE = 111 ± 2 kJ/mol   barrier 120 ± 2 kJ/mol

SCC(=[O:1])[OH:2].[CH:3]#[N:4]>>SCC([O:1][CH:3]=[NH:4])=[O:2]
broken O2–H5; formed O1–C3, H5–N4
ΔE = -9 ± 2 kJ/mol   barrier 95 ± 2 kJ/mol

OC([CH2:1]S)=[O:2].[CH:3]#[N:4]>>O/C(=[CH:1]\S)[O:2][CH:3]=[NH:4]
broken C1–H5; formed O2–C3, H5–N4
ΔE = 63 ± 2 kJ/mol   barrier 187 ± 2 kJ/mol

O=C(O)C[SH:1].[CH:2]#[N:3]>>O=C(O)C[S:1][CH:2]=[NH:3]
broken S1–H4; formed S1–C2, H4–N3
ΔE = -50 ± 2 kJ/mol   barrier 215 ± 2 kJ/mol

O=[C:1](CS)[OH:2].[CH:3]#[N:4]>>O=[C:1](CS)/[N:4]=[CH:3]\[OH:2]
broken C1–O2; formed C1–N4, O2–C3
ΔE = -42 ± 2 kJ/mol   barrier 244 ± 2 kJ/mol

SCC(=[O:1])[OH:2].[CH:3]#[N:4]>>SCC([O:1][N:4]=[CH2:3])=[O:2]
broken O2–H5; formed O1–N4, H5–C3
ΔE = 136 ± 2 kJ/mol   barrier 280 ± 2 kJ/mol

SC[SH:1].[CH:2]#[N:3]>>SC[S:1][CH:2]=[NH:3]
broken S1–H4; formed S1–C2, H4–N3
ΔE = -42 ± 1 kJ/mol   barrier 218 ± 1 kJ/mol

S[CH2:1]S.[CH:2]#[N:3]>>S[CH:1](S)[CH:2]=[NH:3]
broken C1–H4; formed C1–C2, H4–N3
ΔE = -37 ± 1 kJ/mol   barrier 370 ± 2 kJ/mol